Calculated reactions (gas phase, no zero-point energy; products apart; ±2 kJ/mol)

NC[C:1]1(C(=O)F)N[CH2:2]1 → NC/[C:1]([NH+]=[CH2:2])=C(/[O-])F (ring opening): broken C1–C2; ΔE +24 kJ/mol   barrier 184 kJ/mol

O=[C:2](C1(C[NH2:1])CN1)[F:3] → O=[C:2]1C2(CN2)C[NH:1]1.[FH:3] (loss of hydrogen fluoride): broken N1–H4, C2–F3; formed N1–C2, F3–H4; ΔE +79 kJ/mol   barrier 190 kJ/mol

F[C:2](C1(C[NH2:1])CN1)=[O:3] → F[C@@:2]1([OH:3])[C@@]2(CN2)C[NH:1]1 (rearrangement): broken N1–H4; formed N1–C2, O3–H4; ΔE +98 kJ/mol   barrier 252 kJ/mol

FC([C:3]1([CH2:2][NH2:1])CN1)=[O:4] → F/C(=[C:3]1/CN1)[OH:4].[NH:1]=[CH2:2] (fragmentation): broken N1–H5, C2–C3; formed O4–H5; ΔE +273 kJ/mol   barrier 282 kJ/mol

NCC1([C:1](F)=[O:2])C[NH:3]1 → NC[C@@]12C[N:3]1[C@:1]2(F)[OH:2] (rearrangement): broken N3–H4; formed C1–N3, O2–H4; ΔE +141 kJ/mol   barrier 289 kJ/mol